Isomers by computed energy, kcal/mol (gas phase, no zero-point energy; best shapes found; ±0.6 kcal/mol)

isomer,energy
CC(=N)CC(C)(S)CCl,0
C[C@H](N)[C@H]1S[C@]1(C)CCl,5
C/C(N)=C\C(C)(S)CCl,9
CC(=[NH2+])CC(C)([S-])CCl,37